Isomers, calculated energies in kcal/mol (electronic energies, gas phase; best shapes found; ±0.3 kcal/mol)

isomer,energy
C=C1O[C@H](C)[C@H](C)O1,0.0
C#CO[C@H](C)[C@H](C)O,40.4
C[C@H]1O[C]CC[C@@H]1O,47.3
C[C@H]1O[C]CO[C@H]1C,53.0